Calculated reaction path (electronic energies, gas phase; ±0.6 kcal/mol)

NN1COC1Cl → C=NN.O=CCl (retro-[2+2] cycloaddition)

Reactant (Å):
N 1.068 -0.764 -0.933
N 0.652 0.010 0.155
C -0.067 1.248 -0.147
O -0.944 0.982 0.971
C -0.491 -0.330 0.986
Cl -1.671 -1.474 0.187
H 1.822 -1.360 -0.629
H 0.303 -1.346 -1.267
H -0.605 1.223 -1.097
H 0.499 2.165 -0.016
H -0.320 -0.754 1.969

Transition state (Å), 34.6 kcal/mol above it:
N 0.815 -0.841 -1.057
N 0.384 -0.004 -0.038
C 0.217 1.309 -0.277
O -1.205 0.921 1.050
C -0.597 -0.236 1.002
Cl -1.664 -1.722 0.368
H 1.717 -1.226 -0.811
H 0.138 -1.594 -1.139
H 0.226 1.604 -1.324
H 0.460 2.048 0.468
H -0.244 -0.658 1.940

Product (Å), at -9.7 kcal/mol:
N 1.112 -0.828 -1.432
N 0.533 -0.110 -0.407
C 0.541 1.160 -0.515
O -1.535 0.755 1.992
C -1.441 -0.396 1.735
Cl -2.732 -1.311 0.955
H 1.847 -0.325 -1.915
H 1.445 -1.710 -1.079
H 1.027 1.675 -1.344
H 0.035 1.733 0.247
H -0.588 -1.041 1.942

Bond lengths, start to saddle to product (Å; atoms in order): N2-C5 1.45, 1.45, 2.93; C3-O4 1.45, 1.98, 3.28


CC/C=C(/C[SiH3])N=O → C/C=C/C(C[SiH3])=[NH+]/[O-] ([1,4] hydrogen shift)

Reactant (Å):
C 0.448 1.555 -2.684
C -0.307 0.445 -1.954
C 0.346 0.111 -0.653
C -0.203 0.198 0.575
C 0.473 -0.186 1.850
Si 0.052 -1.948 2.358
N -1.553 0.666 0.614
O -2.033 0.706 1.736
H 0.430 2.477 -2.107
H 1.489 1.281 -2.855
H -0.009 1.752 -3.652
H -1.343 0.728 -1.793
H -0.304 -0.454 -2.574
H 1.376 -0.229 -0.709
H 0.167 0.489 2.650
H 1.554 -0.105 1.729
H -1.404 -2.164 2.323
H 0.695 -2.878 1.406
H 0.563 -2.221 3.716

Transition state (Å), 34.1 kcal/mol above it:
C 0.371 1.248 -2.938
C -0.094 0.501 -1.715
C 0.716 0.448 -0.547
C -0.027 0.296 0.616
C 0.392 -0.144 1.968
Si 0.021 -1.966 2.287
N -1.309 0.739 0.405
O -2.263 0.416 1.124
H 0.691 2.257 -2.684
H 1.211 0.738 -3.413
H -0.425 1.325 -3.675
H -1.138 0.968 -0.922
H -0.663 -0.402 -1.920
H 1.776 0.682 -0.531
H -0.126 0.449 2.725
H 1.468 0.006 2.086
H -1.424 -2.237 2.257
H 0.694 -2.771 1.247
H 0.569 -2.331 3.608

Product (Å), at -7.1 kcal/mol:
C 0.810 0.673 -3.038
C 0.029 0.398 -1.796
C 0.428 0.744 -0.564
C -0.341 0.524 0.653
C 0.267 0.099 1.936
Si 0.211 -1.779 2.109
N -1.644 0.670 0.619
O -2.454 0.442 1.577
H 1.737 1.197 -2.812
H 1.055 -0.257 -3.552
H 0.233 1.280 -3.736
H -2.041 1.018 -0.255
H -0.906 -0.140 -1.915
H 1.400 1.209 -0.434
H -0.297 0.534 2.763
H 1.306 0.426 1.985
H -1.154 -2.280 1.888
H 1.113 -2.370 1.098
H 0.684 -2.168 3.453

Bond lengths, start to saddle to product (Å; atoms in order): C2-H12 1.09, 1.39, 2.65; N7-H12 2.42, 1.36, 1.02


CS(=O)c1ccc(C(F)F)cc1 → [CH2-][S+](O)c1ccc(C(F)F)cc1 ([1,3] hydrogen shift)

Reactant (Å):
C -1.160 -0.298 -0.503
C -0.079 -1.066 -0.099
C 0.831 -0.596 0.840
C 0.671 0.679 1.365
C -0.401 1.468 0.951
C -1.318 0.978 0.026
S 0.089 -2.720 -0.771
C 1.370 -2.304 -1.964
O -1.134 -2.994 -1.558
C -0.605 2.826 1.556
F 0.586 3.376 1.906
F -1.193 3.663 0.663
H -1.859 -0.711 -1.216
H 1.657 -1.218 1.164
H 1.376 1.064 2.088
H -2.147 1.596 -0.287
H 1.636 -3.224 -2.477
H 2.235 -1.892 -1.447
H 0.952 -1.581 -2.662
H -1.230 2.810 2.448

Transition state (Å), 50.9 kcal/mol above it:
C -1.074 -0.205 -0.558
C -0.034 -1.025 -0.150
C 0.837 -0.641 0.867
C 0.671 0.596 1.469
C -0.365 1.436 1.060
C -1.236 1.035 0.054
S 0.186 -2.622 -0.901
C 1.382 -2.278 -2.126
O -0.942 -2.706 -2.002
C -0.566 2.753 1.752
F 0.631 3.287 2.110
F -1.175 3.639 0.925
H -1.740 -0.539 -1.339
H 1.642 -1.295 1.175
H 1.350 0.917 2.246
H -2.034 1.692 -0.259
H 2.056 -3.121 -2.257
H 1.903 -1.337 -1.974
H -0.043 -2.402 -2.726
H -1.172 2.677 2.655

Product (Å), at 29.9 kcal/mol:
C -1.228 -0.315 -0.463
C -0.018 -0.987 -0.289
C 0.970 -0.456 0.534
C 0.759 0.767 1.164
C -0.438 1.446 0.981
C -1.433 0.901 0.172
S 0.227 -2.599 -1.025
C 1.821 -2.659 -1.279
O -0.795 -2.333 -2.379
C -0.698 2.746 1.686
F 0.467 3.337 2.050
F -1.350 3.607 0.860
H -1.990 -0.739 -1.099
H 1.891 -0.999 0.677
H 1.529 1.191 1.790
H -2.362 1.434 0.028
H 2.222 -3.649 -1.420
H 2.373 -1.792 -1.610
H -0.367 -1.676 -2.945
H -1.305 2.635 2.585

Changing bonds at start, saddle and product (Å; atoms numbered as listed): C8-H19 1.09, 1.55, 2.92; O9-H19 2.75, 1.19, 0.97